Lowest calculated barriers found (gas phase, no zero-point energy; products apart; closed-shell steps only)

COC(C)(C)CC#N
1. CC(C)=CC#N.CO; barrier 253 ± 2 kJ/mol; reaction energy 60 ± 2 kJ/mol
2. C=C(C)OC.C=C=N; barrier 288 ± 2 kJ/mol; reaction energy 195 ± 2 kJ/mol
3. C=O.CC(C)CC#N; barrier 376 ± 9 kJ/mol; reaction energy 49 ± 2 kJ/mol
4. CC1(C)CC(=N)CO1; barrier 399 ± 2 kJ/mol; reaction energy -8 ± 2 kJ/mol
5. COC(C)(C)C=C=N; barrier 402 ± 2 kJ/mol; reaction energy 111 ± 2 kJ/mol
6. COC1(C)CC(=N)C1; barrier 444 ± 3 kJ/mol; reaction energy 92 ± 2 kJ/mol

---

CC(=O)OC(CCO)CP(C)C
1. CC(=O)O.CP(C)/C=C\CCO; barrier 221 ± 4 kJ/mol; reaction energy 85 ± 4 kJ/mol
2. CC(=O)OCCC(O)CP(C)C; barrier 247 ± 4 kJ/mol; reaction energy 13 ± 4 kJ/mol
3. C=CC(CP(C)C)OC(C)=O.O; barrier 321 ± 4 kJ/mol; reaction energy 69 ± 4 kJ/mol
4. C=C(O)OC(CCO)CP(C)C; barrier 325 ± 4 kJ/mol; reaction energy 127 ± 4 kJ/mol
5. C=C=O.CP(C)CC(O)CCO; barrier 342 ± 4 kJ/mol; reaction energy 178 ± 4 kJ/mol

---

C=CC(CC(N)=O)OC(C)=O
1. CC(=O)OC/C=C/CC(N)=O; barrier 182 ± 3 kJ/mol; reaction energy -6 ± 3 kJ/mol
2. CC(=O)OC/C=C\CC(N)=O; barrier 188 ± 3 kJ/mol; reaction energy -9 ± 3 kJ/mol
3. C=CC(CC(=N)O)OC(C)=O; barrier 197 ± 3 kJ/mol; reaction energy 50 ± 3 kJ/mol
4. C=C=CCC(N)=O.CC(=O)O; barrier 262 ± 3 kJ/mol; reaction energy 114 ± 3 kJ/mol
5. CC(=O)O[C@H]1CC(=N)O[C@@H]1C; barrier 263 ± 3 kJ/mol; reaction energy -1 ± 3 kJ/mol
6. C=CC(/C=C(\N)O)OC(C)=O; barrier 270 ± 3 kJ/mol; reaction energy 81 ± 3 kJ/mol
7. CC(=O)OC1CCNC(=O)C1; barrier 297 ± 3 kJ/mol; reaction energy -64 ± 3 kJ/mol
8. C=CC(CC(N)=O)OC(=C)O; barrier 312 ± 3 kJ/mol; reaction energy 112 ± 3 kJ/mol
9. CC(=O)OC1CCOC(=N)C1; barrier 318 ± 3 kJ/mol; reaction energy 16 ± 3 kJ/mol
10. C=CC(C)OC(C)=O.N=C=O; barrier 370 ± 3 kJ/mol; reaction energy 66 ± 3 kJ/mol